Isomers, calculated energies in kJ/mol (gas phase, no zero-point energy; best shapes found)

CC1(CO)CCCC1  0
CCC/C=C(\C)CO  59 ± 1
CCCCC1(C)CO1  94 ± 1

---

C/N=C(C)/C(CN)=C(\C)CF  0
C/C(CF)=C(/CN)C1(C)CN1  35 ± 3
C[C@H](CF)[C@@]1([C@@]2(C)CN2)CN1  72 ± 3

---

CC1=C(C)C(CO)=NCC1  0
CC1=C(CO)N=CCC1C  19 ± 3
CC1=C(C)/C(=C\O)NCC1  44 ± 3
CC1=CCN2[C@H](CO)[C@@]12C  92 ± 3
C=N/C(CO)=C(/C)C(=C)C  132 ± 3

---

CC1COC=C1C(=O)O  0
CC(C=C=O)COC=O  82 ± 2
CC(C=O)/C(C=O)=C\O  94 ± 2
CC(CO)C(=C=O)C=O  99 ± 2
C[C@H]1CO[C@H](O)C1=C=O  110 ± 2
C=C(C)C(=C=O)C(O)O  120 ± 2
O=C1C[C@H]2CO[C@H](O)[C@H]12  205 ± 2
CC(C#CO)COC=O  209 ± 2